Easiest reactions found, calculated (gas phase, no zero-point energy; reactants and products apart; ±0.8 kcal/mol)

CC(N)/N=C/O.OC(F)OCF

| product | barrier (kcal/mol) | reaction energy (kcal/mol) |
|---|---|---|
| CC(N)NC=O.OC(F)OCF | 2.1 | -12.1 |